Computed reactant, transition state and product (gas phase, no zero-point energy; machine-learned potential, ±0.6 kcal/mol)

CC1=CCC(O)=C1F → CC1=C(F)C(O)=CC1 ([1,5] hydrogen shift)

15
reactant, positions in Å
C -0.49 1.73 1.42
C -0.24 0.55 0.55
C -0.74 -0.69 0.63
C -0.19 -1.55 -0.48
C 0.71 -0.61 -1.21
O 1.43 -0.92 -2.32
C 0.66 0.58 -0.61
F 1.31 1.69 -0.97
H -0.93 2.55 0.85
H -1.16 1.47 2.24
H 0.45 2.11 1.84
H -1.43 -1.05 1.38
H -0.99 -1.92 -1.13
H 0.35 -2.41 -0.09
H 1.40 -1.87 -2.45

15
transition state, 33.2 kcal/mol above the reactant
C -0.67 1.76 1.23
C -0.20 0.55 0.49
C -0.65 -0.77 0.63
C 0.05 -1.60 -0.39
C 0.90 -0.73 -1.09
O 1.68 -0.98 -2.18
C 0.73 0.54 -0.55
F 1.31 1.64 -1.04
H -1.16 2.47 0.57
H -1.38 1.48 2.01
H 0.16 2.27 1.71
H -1.22 -1.18 1.45
H -1.19 -1.17 -0.50
H 0.05 -2.68 -0.40
H 1.75 -1.93 -2.29

15
product, -3.1 kcal/mol relative to the reactant
C -0.82 1.77 1.04
C -0.26 0.59 0.33
C -0.88 -0.79 0.31
C 0.05 -1.62 -0.53
C 1.06 -0.83 -0.94
O 2.15 -1.08 -1.71
C 0.85 0.51 -0.41
F 1.72 1.50 -0.66
H -1.82 2.02 0.67
H -0.91 1.56 2.11
H -0.18 2.64 0.92
H -0.96 -1.18 1.33
H -1.89 -0.76 -0.10
H -0.09 -2.66 -0.75
H 2.14 -2.00 -1.96

Changing bonds at start, saddle and product (Å; atoms numbered as listed): C4–H13 1.09, 1.31, 2.16; C3–H13 2.16, 1.31, 1.09